Computed reactions, easiest found (electronic energies, gas phase; reactants and products apart; closed-shell steps only)

# C=C1CC(F)(F)C1
  C=C1C=C(F)C1.F   energy change +23.3 ± 0.5 kcal/mol; Ea = 68.9 ± 0.5 kcal/mol  (loss of hydrogen fluoride)
  FC1(F)C[C@@H]2C[C@@H]21   energy change +6.0 ± 0.5 kcal/mol; Ea = 75.0 ± 0.5 kcal/mol
  FC[C@]12C[C@]1(F)C2   energy change +39.4 ± 0.5 kcal/mol; Ea = 92.8 ± 0.5 kcal/mol
  C=C1CC1(F)CF   energy change +26.1 ± 0.5 kcal/mol; Ea = 102.7 ± 0.5 kcal/mol
  C#CCC(C)(F)F   energy change +4.7 ± 0.5 kcal/mol; Ea = 110.5 ± 0.5 kcal/mol
  C=C(C)C=C(F)F   energy change -0.6 ± 0.5 kcal/mol; Ea = 118.2 ± 0.5 kcal/mol

---

# CC#CC.C[C@@H]1O[C@@H]1C=N
  C=C=C(C)[C@@H](N)[C@H]1O[C@H]1C   energy change -15.8 ± 0.7 kcal/mol; Ea = 32.5 ± 0.7 kcal/mol  (addition)

---

# CC(C#N)CN.CC(N)N1CC1
  C[C@@H](CN)C(=N)N[C@H](C)N1CC1   energy change -10.4 ± 0.8 kcal/mol; Ea = 56.8 ± 0.8 kcal/mol  (addition)

---

# CC1CN=C(N)NO1
  C=NC(=N)N.CC=O   energy change -7.1 ± 0.6 kcal/mol; Ea = 34.4 ± 0.6 kcal/mol  (retro-[4+2] cycloaddition)
  CC1CNC(=N)NO1   energy change +3.6 ± 0.6 kcal/mol; Ea = 49.8 ± 0.6 kcal/mol  ([1,3] hydrogen shift)
  CC1CN=C([NH3+])[N-]O1   energy change +34.9 ± 0.6 kcal/mol; Ea = 52.1 ± 0.6 kcal/mol  ([1,3] hydrogen shift)
  CC1CN=C([NH-])[NH2+]O1   energy change +39.8 ± 0.6 kcal/mol; Ea = 57.2 ± 0.6 kcal/mol  ([1,3] hydrogen shift)
  C=CC/N=C(/N)NO   energy change +22.0 ± 0.6 kcal/mol; Ea = 69.2 ± 0.6 kcal/mol
  C/C=C/N=C(/N)NO   energy change +16.3 ± 0.6 kcal/mol; Ea = 70.2 ± 0.6 kcal/mol

---

# CCC(=N)OC(C)=N
  CC#N.CCC(N)=O   energy change -9.9 ± 0.6 kcal/mol; Ea = 19.9 ± 0.6 kcal/mol
  C=C=N.CCC(N)=O   energy change +18.0 ± 0.6 kcal/mol; Ea = 45.5 ± 0.6 kcal/mol
  CC(=N)O.CC=C=N   energy change +28.7 ± 0.6 kcal/mol; Ea = 66.8 ± 0.6 kcal/mol
  C=C(N)OC(=N)CC   energy change +9.1 ± 0.6 kcal/mol; Ea = 68.8 ± 0.6 kcal/mol  ([1,3] hydrogen shift)

---

# C=CCC(C)(S)PO
  C/C(S)=P\O.C=CC   energy change +18.9 ± 0.6 kcal/mol; Ea = 43.8 ± 0.6 kcal/mol  (loss of propene)
  C[C@@H]1C[C@@](C)(S)PO1   energy change -10.9 ± 0.6 kcal/mol; Ea = 54.5 ± 0.6 kcal/mol
  C[C@@H]1C[C@](C)(PO)S1   energy change -5.6 ± 0.6 kcal/mol; Ea = 57.3 ± 2.1 kcal/mol
  C=C(S)PO.C=CC   energy change +25.0 ± 0.6 kcal/mol; Ea = 58.1 ± 0.6 kcal/mol  (loss of propene)
  C=CC/C(C)=P/O.S   energy change +16.2 ± 0.6 kcal/mol; Ea = 62.8 ± 2.1 kcal/mol  (loss of hydrogen sulfide)
  CC1(S)CCCOP1   energy change -10.8 ± 0.6 kcal/mol; Ea = 72.0 ± 0.6 kcal/mol
  C=CC.CC(=S)PO   energy change +20.8 ± 0.6 kcal/mol; Ea = 81.7 ± 0.6 kcal/mol  (loss of propene)